Calculated reactions, lowest barriers found (gas phase, electronic energies; reactants and products apart; machine-learned potential, ±0.6 kcal/mol)

Reactions of CC/C=C/N.CPCN1N=CS1

| product | barrier (kcal/mol) | reaction energy (kcal/mol) |
|---|---|---|
| CCCC(N)P(C)CN1N=CS1 | 43.8 | -23.3 |

Reactions of CCNC(F)C(F)=C=O

| product | barrier (kcal/mol) | reaction energy (kcal/mol) |
|---|---|---|
| CCNC(=O)/C(F)=C/F | 27.8 | -29.2 |
| C/C=[NH+]/C(F)/C(F)=C/[O-] | 33.7 | 29.6 |
| CC/N=C/C(F)=C=O.F | 39.6 | 8.8 |
| CCN1C(=O)[C@H](F)[C@H]1F | 55.7 | -29.1 |
| O=C1CCN[C@H](F)[C@H]1F | 57.1 | -33.3 |
| C=C.NC(F)C(F)=C=O | 83.8 | 21.0 |

Reactions of N#COC(=O)S.S=C1SN=C1S

| product | barrier (kcal/mol) | reaction energy (kcal/mol) |
|---|---|---|
| N=C(OC(=O)S)N1SC(=S)C1=S | 11.4 | -35.1 |